Substituent effects on [R]c1ccco1 with formic acid (addition), computed (gas phase, no zero-point energy; relative to separate molecules; lowest routes found)

R = 2-thienyl: O=CO.c1coc(-c2cccs2)c1 → O=CO[C@@H]1C=CO[C@H]1c1cccs1

R,barrier / kcal/mol,reaction energy / kcal/mol
2-thienyl,44.9 ± 0.9,5.2 ± 0.9
2-hydroxyethyl,41.7 ± 0.5,0.8 ± 0.4
2-oxopropyl,41.1 ± 0.5,2.1 ± 0.5
H,38.9 ± 0.3,1.9 ± 0.3
isopropenyl,42.8 ± 0.5,6.8 ± 0.4
chloro,42.2 ± 0.6,-1.1 ± 0.6
methoxycarbonyl,41.4 ± 0.5,5.6 ± 0.5
aminomethyl,38.5 ± 0.7,0.9 ± 0.7
ethyl,39.0 ± 0.4,1.7 ± 0.4
acetoxy,39.7 ± 0.5,-4.1 ± 0.5